Calculated relative energies of isomers, kcal/mol (gas phase, no zero-point energy; best shapes found; ±0.6 kcal/mol)

isomer,energy
C=C1C=NC(=O)C(Cl)C1,0.0
C=C1C=NC(O)=C(Cl)C1,8.1
C=C1C=N/C(=C/Cl)OC1,21.7
C=C1C=N/C(=C\Cl)OC1,23.8
C=C1CN=C2OC2(Cl)C1,57.3

isomer,energy
C/C(=N/O)C(C)CO,0.0
C[C@H]1COC[C@@H]1NO,8.2
C=C(NO)C(C)CO,14.0

isomer,energy
CC[N+](C)(C)CC(F)(F)F,0.0
CC[N+](C)(C)C(F)(F)CF,13.5
CC[F+]C(F)(F)CN(C)C,64.3

isomer,energy
CC[C@H]1SCO[C@H]1F,0.0
C[C@H](F)[C@H]1COCS1,4.4
CC(C=S)COCF,19.6
C/C=C/SCOCF,20.9

isomer,energy
CC(C)C(Cl)C(=S)CO,0.0
CC(C)S/C(=C\Cl)CO,5.7
CC(C)SC1(CCl)CO1,18.1

isomer,energy
C=C/C=C/C(=O)F,0.0
C=C/C=C\C(=O)F,1.3
O=C(F)C1C=CC1,13.8
O/C(F)=C1/C=CC1,37.9